Isomers by computed energy, kcal/mol (gas phase, electronic energies; best shapes found; machine-learned potential)

NC(=O)O  0.0
N=C(O)O  18.6 ± 0.3
O/C=N\O  59.8 ± 0.3

C=C(C(=N)N)C(C)(O)Cl  0.0
C[C@](O)(Cl)[C@H]1CNC1=N  6.1 ± 0.6
CC(O)(Cl)C1=C(N)NC1  19.1 ± 0.6

CCCC(=[NH2+])C(=S)[S-]  0.0
NC1(C(=S)S)CCC1  7.0 ± 0.6
[NH3+]C1(C(=S)S)[CH-]CC1  63.8 ± 0.6

C/N=C1/N=C=NCC1=O  0.0
C=NC1=C(O)CN=C=N1  4.5 ± 0.6
C=N[C@]12N=C=NC[C@H]1O2  18.0 ± 0.7
C=NC12N=C1NCC2=O  20.6 ± 0.7